Calculated reactions and barriers (electronic energies, gas phase; relative to separate molecules; from a machine-learned potential, ±2 kJ/mol)

CN[C@@H]1C[C@@H]1[NH2:1].S[C:3](C1CN1)=[O:2] → CN[C@@H]1C[C@@H]1[NH:1][C@:3](S)([C@@H]1CN1)[OH:2] (addition): broken N1-H4; formed N1-C3, H4-O2; reaction energy -18 kJ/mol, Ea = 161 kJ/mol

---

S[C@@H]1[C@@H:1]2C=CC=C[C@H:2]12 → SC1[CH:1]=CC=CC=[CH:2]1 (ring opening): broken C1-C2; reaction energy -25 kJ/mol, Ea = 25 kJ/mol

C1=C[CH:1]=C[C@@H:2]2[C@H]1[C@@H:3]2[SH:4] → C1=C[CH2:1]C=[CH:2]C1[CH:3]=[S:4] (rearrangement): broken C2-C3, S4-H5; formed C1-H5; reaction energy -10 kJ/mol, Ea = 110 kJ/mol